CC(=O)CC1=CC1 with 10 partners: lowest calculated barriers found (gas phase, no zero-point energy; relative to separate molecules)

| partner | products | barrier (kcal/mol) | reaction energy (kcal/mol) |
|---|---|---|---|
| hydrogen cyanide | CC(=O)CC1=CC1C=N | 28.9 ± 0.7 | -12.4 ± 0.6 |
| 1-methoxybutadiene | CO[C@H]1C=CC[C@H]2C[C@]21CC(C)=O | 17.8 ± 0.6 | -68.4 ± 0.6 |
| 1,3-butadiene | C=C[C@H](C)[C@H]1C/C1=C\C(C)=O | 31.4 ± 0.5 | -40.6 ± 0.4 |
| ethanol | CCOC(C)(O)CC1=CC1 | 32.0 ± 0.4 | -11.8 ± 0.4 |
| methanol | COC(C)(O)CC1=CC1 | 33.0 ± 0.4 | -12.6 ± 0.4 |
| silane | CC(CC1=CC1)O[SiH3] | 34.6 ± 0.6 | -38.8 ± 0.6 |
| pyrrole | CC(=O)C[C@]12C[C@H]1[C@@H]1C=C[C@H]2N1 | 18.5 ± 0.8 | -26.5 ± 0.8 |
| trimethylamine | CC(=O)CC1(CN(C)C)CC1 | 46.5 ± 2.1 | -52.0 ± 0.8 |
| methyl vinyl ether | COC(C)O/C(C)=C\C1=CC1 | 32.2 ± 0.6 | -11.7 ± 0.4 |
| hydrogen chloride | CC(O)(Cl)CC1=CC1 | 25.3 ± 0.6 | -10.4 ± 0.6 |